Ring opening, calculated (gas phase, no zero-point energy; machine-learned potential)

barrier, reaction energy in kcal/mol
CB1CC1(O)F | C=[B-](C)C(=[OH+])F | 8.0 ± 0.5 | -8.0 ± 0.4
C=C(C)C1C=C1N=O | C=C(C)/C=C/C#[N+][O-] | 12.0 ± 0.6 | -50.5 ± 0.6
O=NC1=C(Cl)NN1F | N=C(Cl)/C(N=O)=N/F | 14.2 ± 0.6 | -35.5 ± 2.1
N#CC(=O)C#CC1=CON1 | N#CC(=O)C#CC(=N)C=O | 19.3 ± 0.7 | -52.7 ± 0.7
C=CN1COC=C1N | C=C[N+](=C)/C(N)=C\[O-] | 26.1 ± 0.6 | +18.8 ± 0.6
C/C=C(/N)C1=C(O)CC1=O | C=C(O)C(=C=O)/C(N)=C\C | 30.0 ± 0.7 | +9.8 ± 0.7
CC1CC(O)=C1C=N | C=C(O)/C(C=N)=C/C | 38.9 ± 0.6 | +1.8 ± 0.6
CN1C=CCC1(O)C(F)=S | C=C/C=[N+](C)\C(O)=C(/F)[S-] | 42.5 ± 0.7 | +25.8 ± 0.7
C=C1C=C(Cl)C1(C)CC | C=C=C/C(Cl)=C(/C)CC | 42.8 ± 0.6 | +6.4 ± 0.6
C=C[C@H]1C(=S)N[C@@H]1C | C=C/C=C([S-])\[NH+]=C\C | 50.5 ± 0.7 | +25.0 ± 0.6